Isomers by computed energy, kJ/mol (gas phase, electronic energies; best shapes found; machine-learned potential, ±3 kJ/mol)

isomer,energy
C=C(C)Cc1cccc(CF)c1,0
FCc1cccc(CC2CC2)c1,38
FCC1=CCC=C2C[C@H]3C[C@H]3[C@@H]12,96
FC[C@H]1C=C[C@H]2C(=C1)C[C@H]1C[C@H]12,103

isomer,energy
CC(F)CP(C)S,0
CC=P(C)(F)CS,46
CC(F)P(C)CS,71

isomer,energy
NC(=O)/C(N)=C1\CS1,0
N=C(O)/C(N)=C1\CS1,52
C=C([S-])C(=[NH2+])C(=N)O,77
N/C(O)=C(\N)C1=CS1,169
N=C1[OH+]CC([S-])=C1N,175

isomer,energy
Cc1oc(NN)c([S-])[s+]1,0
CC(=O)NNC#CSS,14
CC(=O)SSC#CNN,34
CC(=S)OC(=C=S)NN,70
C=C(O)SSC#CNN,105